Isomers by computed energy, kJ/mol (electronic energies, gas phase; best shapes found; ±3 kJ/mol)

C=NSC(N)C=C=CNOC < C=N[C@H](C#CNOC)[C@H](N)S < CONC#C[C@@H]1[C@H](N)SN1C < CONC#CC(C=N)N(C)S
0, 15, 60, 74